Loss of hydrogen bromide: 12 computed examples (electronic energies, gas phase; reactants and products apart; closed-shell steps only; from a machine-learned potential)

(barrier, reaction energy; kcal/mol)
- COC(C)(O)Br.O=C1NC1C=S → Br.COC(C)=O.O=C1NC1C=S: -2 ± 1, -4 ± 1
- CCC(=O)C(F)(Br)NSS → Br.CCC(=O)/C(F)=N/SS: 27 ± 1, 14 ± 1
- NC(Br)(C=O)C=O → Br.N=C(C=O)C=O: 28 ± 1, 21 ± 1
- C=C=C/N=N\C(S)(Br)CN → Br.C=C=C=N/N=C(\S)CN: 32 ± 2, 6 ± 1
- CCC(=O)C(F)(Br)NSS → Br.CCC(=O)/C(F)=N\SS: 42 ± 1, 15 ± 1
- C=C(C)C(Br)/C(C)=C/C → Br.C=C/C(C)=C\C(=C)C: 43 ± 1, 17 ± 1
- O[C@]1(Br)O[C@@]2(Br)C[C@H]21 → Br.O=C(O)C1C=C1Br: 45 ± 1, 4 ± 1
- CCC(Br)CC(=O)CF → Br.CC/C=C\C(=O)CF: 54 ± 1, 22 ± 1
- C[C@H](N)C[C@@](C)(Br)C(=O)CN → Br.C/C(=C\C(C)N)C(=O)CN: 54 ± 1, 21 ± 1
- O=C(S)CC(F)(Cl)Br → Br.O=C(S)/C=C(\F)Cl: 55 ± 1, 17 ± 1
- CCC(Br)C(=O)SC → Br.C/C=C/C(=O)SC: 57 ± 1, 16 ± 1
- CC[Si@H](O)[C@H](C)Br → Br.C/C=[Si](/O)CC: 68 ± 2, 44 ± 1